Calculated barriers (electronic energies, gas phase; ±0.5 kcal/mol)

O=C(O)CC(=O)Cl
1. C=C(O)Cl.O=C=O; barrier 34.8 kcal/mol
2. C=C=O.Cl.O=C=O; barrier 40.1 kcal/mol
3. Cl.O=C=CC(=O)O; barrier 46.7 kcal/mol
4. C=C=O.O=C(O)Cl; barrier 57.4 kcal/mol
5. O=C(Cl)C=C(O)O; barrier 63.8 kcal/mol
6. C=C(O)OC(=O)Cl; barrier 65.2 kcal/mol
7. O=C(O)/C=C(\O)Cl; barrier 69.2 kcal/mol
8. CC(=O)Cl.O=C=O; barrier 72.0 kcal/mol